Easiest reactions found, calculated (electronic energies, gas phase; products apart; closed-shell steps only)

reactant: C=CCB(C)C
product: C=C=C.CBC
barrier: 2.06 ± 0.02 eV
reaction energy: +1.94 ± 0.02 eV

reactant: C=CCB(C)C
product: CB1CC(C)C1
barrier: 2.40 ± 0.02 eV
reaction energy: +0.27 ± 0.02 eV

reactant: C=CCB(C)C
product: CCC1CB1C
barrier: 2.52 ± 0.02 eV
reaction energy: +0.90 ± 0.02 eV

* * *

reactant: CB(C)CC(N)=O
product: CB(C)CC(=N)O
barrier: 1.98 ± 0.02 eV
reaction energy: +0.50 ± 0.02 eV

reactant: CB(C)CC(N)=O
product: C.CB1CC(=O)N1
barrier: 2.11 ± 0.02 eV
reaction energy: -0.04 ± 0.02 eV

reactant: CB(C)CC(N)=O
product: CB(C)/C=C(/N)O
barrier: 2.15 ± 0.02 eV
reaction energy: +0.54 ± 0.02 eV

reactant: CB(C)CC(N)=O
product: CB1CC(C)(N)O1
barrier: 2.53 ± 0.02 eV
reaction energy: -0.34 ± 0.02 eV

reactant: CB(C)CC(N)=O
product: CB(C)C.N=C=O
barrier: 3.54 ± 0.02 eV
reaction energy: +0.72 ± 0.02 eV

* * *

reactant: CB(C)CNC(C)=O
product: CB(C)C/N=C(\C)O
barrier: 1.99 ± 0.02 eV
reaction energy: +0.58 ± 0.02 eV

reactant: CB(C)CNC(C)=O
product: C=C(O)NCB(C)C
barrier: 2.88 ± 0.02 eV
reaction energy: +1.16 ± 0.02 eV

reactant: CB(C)CNC(C)=O
product: C=C=O.CB(C)CN
barrier: 3.27 ± 0.02 eV
reaction energy: +1.89 ± 0.02 eV

reactant: CB(C)CNC(C)=O
product: C.CB(C)CN=C=O
barrier: 3.73 ± 0.03 eV
reaction energy: +0.67 ± 0.02 eV

* * *

reactant: CB(C)Cc1ccc(C#N)cc1
product: CB1CC2=CCC(C#N)=CC2C1
barrier: 3.83 ± 0.09 eV
reaction energy: +0.84 ± 0.04 eV

reactant: CB(C)Cc1ccc(C#N)cc1
product: CB1CC2=CC(C1)C(C#N)=CC2
barrier: 4.14 ± 0.10 eV
reaction energy: +2.80 ± 0.04 eV